Calculated reactions, lowest barriers found (electronic energies, gas phase; machine-learned potential)

Start: C=C(CC)C(=O)C#CN=O
1. CC[C@@]12C[C@]1(C#[N+][O-])C2=O; barrier 123 ± 3 kJ/mol; ΔE = -35 ± 3 kJ/mol
2. CCC1=C/C(=C\N=O)C1=O; barrier 284 ± 9 kJ/mol; ΔE = -110 ± 3 kJ/mol